Calculated reaction energies (gas phase, electronic energies; reactants and products apart; from a machine-learned potential, ±3 kJ/mol)

C=C(C)N(C)[N:1](C)C[SH:2] → C=C(C)N(C)[NH+:1](C)C[S-:2] ([1,3] hydrogen shift): broken S2-H3; formed N1-H3; ΔE +92 kJ/mol

CC(=[CH2:1])[N:2](C)[N:3](CS)[CH3:4] → CC([CH3:1])=[N:2]C.SC[N:3]=[CH2:4] (fragmentation): broken N2-N3, C4-H5; formed C1-H5; ΔE -24 kJ/mol

CC(=[CH2:1])[N:2](C)[N:3](C)[CH2:4]S → C/[N:3]=[CH:4]/S.CC([CH3:1])=[N:2]C (fragmentation): broken N2-N3, C4-H5; formed C1-H5; ΔE -51 kJ/mol

CC(=[CH2:1])[N:2](C)[N:3](C)[CH2:4]S → C/[N:3]=[CH:4]\S.CC([CH3:1])=[N:2]C (fragmentation): broken N2-N3, C4-H5; formed C1-H5; ΔE -52 kJ/mol

* * *

C[SiH]1C(=[CH2:1])[NH:2]1.OC/C=N/[N:4]=[CH2:3] → C[SiH]1C([CH2:1][CH2:3][NH:4]/N=C/CO)=[N:2]1 (addition): broken N2-H5; formed C1-C3, H5-N4; ΔE -105 kJ/mol